Loss of hydrogen fluoride: 10 computed examples (electronic energies, gas phase; closed-shell steps only; machine-learned potential, ±0.03 eV)

(barrier; eV)
C=NC(CNC)C(F)(Cl)Cl → C=NC(CNC)=C(Cl)Cl.F: 3.02
C=CCN/C=C\CF → C=C/C=N/CC=C.F: 1.11
C=CC[C@](F)(CF)[C@@H](C)F → C=CC/C(=C\F)C(C)F.F: 2.95
C=C(C)C(O)(F)C1=NC1 → C=C(C)C(=O)C1=NC1.F: 1.90
C=CC(F)N/C=C/CCO → C=C/C=N/C=C/CCO.F: 1.95
CO[C@](F)(S)[C@@](C)(Br)OC → COC(=S)C(C)(Br)OC.F: 1.95
C=NO[C@](C)(F)[C@H](C)S → C=NOC(=C)C(C)S.F: 2.35
CCC(C)SCP(O)F → CCC(C)[S+]1CP1[O-].F: 2.17
C=CC(F)N/C=C/P(C)C → C=C=CN/C=C/P(C)C.F: 2.36
CC(C)COCF → CC1CCOC1.F: 3.43